Calculated barriers (gas phase, electronic energies; ±1.8 kJ/mol)

CSNC(N)=S
* CS/N=C(\N)S, Ea = 148 kJ/mol
* CSNC(=N)S, Ea = 171 kJ/mol
* C=S.N=C(N)S, Ea = 202 kJ/mol
* CS/N=C(/[NH3+])[S-], Ea = 210 kJ/mol
* CSSC(=N)N, Ea = 213 kJ/mol
* CS[NH2+]C(=N)[S-], Ea = 227 kJ/mol
* C=S.NC(N)=S, Ea = 275 kJ/mol